Calculated reactions, lowest barriers found (gas phase, electronic energies; products apart; ±2 kJ/mol)

CC[C@](N)(O)[C@H](N)F

| product | reaction energy (kJ/mol) | barrier (kJ/mol) | kind |
|---|---|---|---|
| CCC(N)(O)C=N.F | 64 | 178 | loss of hydrogen fluoride |
| CCC(=O)C(N)F.N | 48 | 183 | loss of ammonia |
| CCC(=N)C(N)F.O | 61 | 234 | loss of water |


C=C/N=C1\CC1Cl

| product | reaction energy (kJ/mol) | barrier (kJ/mol) | kind |
|---|---|---|---|
| Cl/C=C1/CCC=N1 | -172 | 144 | [1,5] shift of a group |
| C/C=N/C1=CC1Cl | 18 | 296 | [1,5] hydrogen shift |
| C=CN=C1C=C1.Cl | 112 | 299 | loss of hydrogen chloride |
| ClC/C=N/C1=CC1 | 48 | 324 | [1,5] shift of a group |